Computed activation energies (gas phase, no zero-point energy; machine-learned potential, ±0.6 kcal/mol)

From C/C=N/C(=C=C=O)CC

| product | barrier (kcal/mol) |
|---|---|
| CCC1=NC(C)C1=C=O | 25.3 |
| CC#N.CCC=C=C=O | 78.5 |

* * *

From C=C=C1OC(N)OC1=S

| product | barrier (kcal/mol) |
|---|---|
| C=C=C(OC=N)C(O)=S | 39.0 |
| C#CC1=C(S)OC(N)O1 | 41.2 |
| C=C=C(O)C(=S)OC=N | 47.5 |
| NC1Oc2ccsc2O1 | 48.0 |
| C=CC(=O)C(=S)OC=N | 49.4 |

* * *

From CC(=O)NCSCBr

| product | barrier (kcal/mol) |
|---|---|
| C/C(O)=N\CSCBr | 48.3 |
| C=NC(C)=O.SCBr | 54.8 |
| C=S.CC(=O)NCBr | 57.1 |
| CNC(C)=O.S=CBr | 65.3 |
| C=C(O)NCSCBr | 68.3 |
| C=C=O.NCSCBr | 77.3 |
| C.O=C=NCSCBr | 89.4 |